Easiest reactions found, calculated (electronic energies, gas phase; reactants and products apart; closed-shell steps only; machine-learned potential, ±3 kJ/mol)

C1N2[O+]3C[B-]123.C=NC(=S)OC
→ CO/C(S)=N/CC1[O+]2N3C[B-]132: ΔE -86 kJ/mol; activation energy 154 kJ/mol  (addition)
→ C/N=C1\SC2N3OC[B-]23[O+]1C: ΔE -178 kJ/mol; activation energy 218 kJ/mol

C=C(OO)C(C)Cl
→ C=CC(=C)OO.Cl: ΔE +71 kJ/mol; activation energy 227 kJ/mol  (loss of hydrogen chloride)